Loss of nitrogen, calculated barrier and reaction energy (gas phase, no zero-point energy; reactants and products apart; closed-shell steps only; from a machine-learned potential)

barrier, reaction energy in kJ/mol
N#CSN=N.OC1CNCO1>>N#CS.N#N.OC1CNCO1  4 ± 3  -249 ± 3
C#CC(N=N)=C(C)C>>C=C=C=C(C)C.N#N  62 ± 2  -180 ± 2
C/C(=C\C(=C\S)CN=N)CO>>C=C(/C=C(\C)CO)CS.N#N  64 ± 3  -219 ± 3
N=NOC(=N)N>>N#N.N=C(N)O  87 ± 2  -329 ± 2
CC(=O)N([N+]#N)[B-](F)(F)F>>CN(C#[O+])[B-](F)(F)F.N#N  126 ± 3  -210 ± 3
CC(=O)N([N+]#N)[B-](F)(F)F>>CC(=O)N(F)B(F)F.N#N  180 ± 9  +49 ± 3
N=N/C(=N\N)OCO>>N#N.NN[C]OCO  286 ± 3  -101 ± 2